Loss of formaldehyde, calculated barrier and reaction energy (gas phase, no zero-point energy; products apart, ions in contact; closed-shell steps only)

barrier, reaction energy in kcal/mol
COC(C)C(=C=NN)CO>>C=O.COC(C)C=C=NN  70.2 ± 0.7  21.3 ± 0.7
C/C(CO)=C(\F)C(C)O>>C/C=C(\F)C(C)O.C=O  89.2 ± 0.7  18.4 ± 0.6
COC([O-])(F)C=N>>C=O.N/C=C(/[O-])F  38.8 ± 0.5  18.4 ± 0.5
OCN1CC1S>>C=O.SC1CN1  46.9 ± 0.4  18.3 ± 0.4
COC(C)(N)C(=O)F>>C/C(N)=C(/O)F.C=O  60.5 ± 0.6  32.8 ± 0.6
CC1=NC(C=O)OC1>>C=O.Cc1cocn1  56.2 ± 0.6  9.3 ± 0.6
BCC(N)(C#CC)OCO>>BCC(N)(O)C#CC.C=O  50.6 ± 0.7  16.9 ± 0.7
C/C=C(/C=C=O)CO>>C=O.CC=C=CC=O  72.2 ± 0.4  29.7 ± 0.3
C/C(CO)=C(/N)NNCO>>C/C(CO)=C(/N)NN.C=O  47.9 ± 0.7  19.8 ± 0.7
CON1CCCC(C)=C1S>>C=O.CC1CCCN=C1S  29.0 ± 0.8  -25.2 ± 0.7
NC(=C=O)CO>>C=O.NC=C=O  62.7 ± 0.4  19.7 ± 0.4
N#C/C=N\CO>>C=O.N#CC=N  49.7 ± 0.4  17.3 ± 0.4
C=C(Br)CCOCO>>C=C(Br)CCO.C=O  48.4 ± 0.6  18.3 ± 0.6